Isomers, calculated energies in kcal/mol (gas phase, no zero-point energy; best shapes found; machine-learned potential, ±0.7 kcal/mol)

isomer,energy
C/[N+](N)=C(\N)C=C=C1[BH2-]S1,0.0
B/C(C#CS)=C(\N)N(C)N,1.6
CN(N)C(=N)C#CC1[BH2-][SH+]1,7.1
BC(S)=C=C=C(N)N(C)N,12.7
CN1[NH2+][BH2-]C(S)=C=C=C1N,16.4
[BH2-]=C(S)C#CC(=N)[NH+](C)N,35.3